Lowest calculated barriers found (gas phase, no zero-point energy; relative to separate molecules; closed-shell steps only; ±4 kJ/mol)

From Br[C@@H]1[C@H]2CS[C@@H]12.CC(O)(Br)C=N

| product | barrier (kJ/mol) | reaction energy (kJ/mol) | kind |
|---|---|---|---|
| C[C@](O)(Br)/C=N\[C@H]1[C@H](Br)[C@H]1CS | 251 | -77 |  |